Dissociation, calculated (electronic energies, gas phase; products in contact; closed-shell steps only; machine-learned potential)

barrier, reaction energy in kJ/mol
BrOOC1=CSC1 → O=C1C=[S+]C1.[O-]Br: 11 ± 2, -59 ± 9
CNC(Br)N(N)C=S → CN/C=[N+](/N)C=S.[Br-]: 58 ± 2, 21 ± 3
C[C@H](CN)[C@](N)(Cl)CO → CC(CN)C(=[NH2+])CO.[Cl-]: 64 ± 3, 12 ± 3
N=C(N)C1(Cl)CCN1 → N=C(N)C1=[NH+]CC1.[Cl-]: 66 ± 2, 18 ± 2
C=C(Br)/C=C\N → C=C=CC=[NH2+].[Br-]: 106 ± 2, 97 ± 2
CCSC(Cl)/N=N/C → CC[S-].CN=[N+]=CCl: 249 ± 9, 247 ± 9